Isomers by computed energy, kcal/mol (gas phase, electronic energies; best shapes found; ±0.6 kcal/mol)

C=C(BCC)SN  0
CC[B-]12CC1[S+]2N  9
CCC12C[BH-]1[S+]2N  9

C=CCC(=N)CC  0
CCC(=N)C1CC1  3
C/C=C(/N)C1CC1  9
CCC(N)=C1CC1  18

C[Si]1(C)CC=C(F)CC1(O)F  0
CC1=C(F)CC(F)([SiH](C)C)O1  18
C=C=C(F)CC(O)(F)[SiH](C)C  44

C=C1CC=CO/C1=N\C  0
CN=C=C1CC(C=O)C1  27
CN=C=C1CC(=CO)C1  36

O=C/C=C1/SCC1S  0
O/C=C\C1=C(S)CS1  6
O/C=C/[C@@]12SC[C@@H]1S2  13
O=CC#CSCCS  23
O=CC#CC(S)CS  25
OC=C=C1SCC1S  26
CSC(=C=CO)C=S  28
OCC#CSCC=S  34

N=CNCCCl  0
ClC1NCCN1  0
ClNC1CCN1  44